Isomers by computed energy, kcal/mol (gas phase, no zero-point energy; best shapes found; ±0.6 kcal/mol)

CC(C)=C/C(N)=C/CO < CC(C)=C[C@H](N)[C@H]1CO1 < CC(C)[C@H]1C(=N)[C@H]1CO
0.0, 19.3, 22.7